Computed barriers for different R in [R]CC(F)C(=C)C (loss of hydrogen fluoride) (electronic energies, gas phase; closed-shell steps only; lowest routes found; ±0.6 kcal/mol)

R = 2-thienyl: C=C(C)C(F)Cc1cccs1 → C=C(C)/C=C/c1cccs1.F

barrier, kcal/mol
C=C(C)C(C)F → C=CC(=C)C.F: 58.0
C=C(C)C(F)CC(C)C → C=C(C)/C=C/C(C)C.F: 58.7
C=C(C)C(F)CCC(=O)O → C=C(C)/C=C/CC(=O)O.F: 60.1
C=C(C)C(F)CCC#N → C=C(C)/C=C/CC#N.F: 60.9
C=C(C)C(F)Cc1cccs1 → C=C(C)/C=C/c1cccs1.F: 61.7